[1,6] hydrogen shift, calculated barrier (electronic energies, gas phase; closed-shell steps only; machine-learned potential, ±3 kJ/mol)

barrier in kJ/mol
OC#CB(CF)N=C=CO → O=C=C=[B-](CF)/N=C/C=[OH+]: 220
CC1=CPC2=P(N)=C12 → CC1=C2C(=PC1)P2N: 95
CC/N=C1\N=C=C(C)CN1 → C=C1[C]N=C(NCC)NC1: 215
C=CSC#COC#CC → C=C=[C-][O+]=C=CSC=C: 247